Calculated reactions, lowest barriers found (gas phase, electronic energies; products apart; closed-shell steps only; machine-learned potential, ±0.5 kcal/mol)

S=Cc1ccco1
- C1=CC2SC=C2O1: energy change 40 kcal/mol, barrier 48 kcal/mol  (ring closure (ring of 4))
- O=C/C=C\C=C=S: energy change 20 kcal/mol, barrier 73 kcal/mol
- C=C=CC(=O)C=S: energy change 34 kcal/mol, barrier 97 kcal/mol

---

COC[C@H]1CC[C@@H](B(O)O)C1=O
- COCC1CCCC1=O.O=BO: energy change 31 kcal/mol, barrier 77 kcal/mol